Calculated reaction energies (gas phase, no zero-point energy; reactants and products apart; machine-learned potential, ±0.8 kcal/mol)

Reactant: CNC(C)(S)C(C)=O
Product: CN[C@]1(C)S[C@@]1(C)O
Reaction energy: +5.6 kcal/mol

Reactant: CNC(C)(S)C(C)=O
Product: C/N=C(\C)C(C)=O.S
Reaction energy: +12.2 kcal/mol

Reactant: CNC(C)(S)C(C)=O
Product: CN1[C@](C)(O)[C@@]1(C)S
Reaction energy: +20.6 kcal/mol

Reactant: CNC(C)(S)C(C)=O
Product: C=C(O)C(C)(S)NC
Reaction energy: +10.0 kcal/mol

Reactant: CNC(C)(S)C(C)=O
Product: C.CNC(=S)C(C)=O
Reaction energy: -4.0 kcal/mol

Reactant: C1NC2=[PH]3NC123.C=CCC#CS
Product: C=CCC(=C=S)[C@]12NC[C@H]1NP2
Reaction energy: -67.4 kcal/mol

Reactant: C=C(N=C=O)C(C)(O)C1=CC1
Product: CC(O)(C1=CC1)C1=NC(=O)C1
Reaction energy: +16.9 kcal/mol

Reactant: C=C(N=C=O)C(C)(O)C1=CC1
Product: C=C1N=C(O)OC1(C)C1=CC1
Reaction energy: -3.0 kcal/mol

Reactant: C=C(N=C=O)C(C)(O)C1=CC1
Product: C[C@]1(C2=CC2)O[C@]1(C)N=C=O
Reaction energy: +6.9 kcal/mol

Reactant: C=C(N=C=O)C(C)(O)C1=CC1
Product: C=C1NC(=O)OC1(C)C1=CC1
Reaction energy: -17.8 kcal/mol

Reactant: O=C=C(NO)C1=C(O)POO1
Product: O=C=C(NO)C(=O)/C(O)=[PH+]\[O-]
Reaction energy: -60.2 kcal/mol